Calculated reactions, lowest barriers found (gas phase, no zero-point energy; reactants and products apart; closed-shell steps only; machine-learned potential)

From CC#C/C(=N\C=O)C(C)(C)C

| product | barrier (eV) | reaction energy (eV) |
|---|---|---|
| CC=C=C(N=C=O)C(C)(C)C | 1.81 ± 0.03 | -0.53 ± 0.03 |
| CC#CC1(/N=C\O)CC1(C)C | 2.07 ± 0.03 | 0.66 ± 0.03 |
| CC1=C=C(C(C)(C)C)NC1=O | 3.70 ± 0.09 | 0.66 ± 0.09 |

From CC1(N)CCCC1=S

| product | barrier (eV) | reaction energy (eV) |
|---|---|---|
| C=C(N)CCCC=S | 2.80 ± 0.03 | 0.86 ± 0.02 |
| N[C@]12CCC[C@@]1(S)C2 | 3.04 ± 0.02 | 0.71 ± 0.02 |
| C/C(N)=C/CCC=S | 3.08 ± 0.03 | 0.80 ± 0.02 |
| C=CC(C)(N)C(=C)S | 3.20 ± 0.09 | 1.04 ± 0.02 |
| C[C@]1(N)[C@H]2CC[C@]21S | 3.53 ± 0.02 | 1.45 ± 0.02 |
| CCCC(=S)C(C)=N | 4.40 ± 0.02 | 0.50 ± 0.02 |

From CO/C=C(\CBr)N=S

| product | barrier (eV) | reaction energy (eV) |
|---|---|---|
| COC1SN=C1CBr | 0.57 ± 0.09 | -0.28 ± 0.09 |

From C=C1SN1OC.CC(C)S

| product | barrier (eV) | reaction energy (eV) |
|---|---|---|
| CO/N=C(\C)SSC(C)C | 0.71 ± 0.03 | -2.54 ± 0.03 |

From C=CC(=C)C1(CCl)CN1

| product | barrier (eV) | reaction energy (eV) |
|---|---|---|
| C=CC(=C)[C-](CCl)[NH+]=C | 1.84 ± 0.03 | 0.65 ± 0.03 |
| ClCC1(C2=CCC2)CN1 | 2.01 ± 0.03 | 0.39 ± 0.03 |
| C=C/C(C)=C(/C=N)CCl | 2.81 ± 0.09 | -0.76 ± 0.03 |
| C=CC(=C)/C(CCl)=N/C | 3.11 ± 0.03 | -0.25 ± 0.03 |
| C=CC=C.ClCC1=NC1 | 4.71 ± 0.03 | 1.48 ± 0.03 |

From CCC1(OC)SCC1=O

| product | barrier (eV) | reaction energy (eV) |
|---|---|---|
| C/C=C(/OC)C(=O)CS | 2.39 ± 0.03 | 0.26 ± 0.03 |
| C=C=O.CCC(=S)OC | 2.40 ± 0.03 | 0.68 ± 0.03 |
| C/C=C(\OC)C(=O)CS | 2.50 ± 0.03 | 0.26 ± 0.03 |
| C/C=C1/SCC1=O.CO | 2.97 ± 0.03 | 0.74 ± 0.03 |
| CCC1(OC)[S+]2[CH-]C21O | 3.59 ± 0.03 | 2.92 ± 0.03 |